Calculated relative energies of isomers, kcal/mol (gas phase, no zero-point energy; best shapes found; ±0.9 kcal/mol)

CS(=O)(=O)C1=CCC(C=O)CCO1 < C=CC(OC/C=C\C=O)S(C)(=O)=O < C=CC1OCCC(C=O)OS1(=C)=O < C=CC(OC/C=C\C=O)S(=C)(=O)O < C=CC(OC/C=C\C=O)=S(C)(=O)O
0.0, 20.7, 60.2, 68.3, 71.4